Ring opening, calculated barrier and reaction energy (electronic energies, gas phase; closed-shell steps only)

(barrier, reaction energy; kcal/mol)
- C1=NCCC2=C1SC2 → C=N/C=C1/SCC1=C: 39 ± 1, 13 ± 1
- C#CC1=NCC1=C=S → C#CC#[N+]CC#C[S-]: 51 ± 2, 49 ± 2
- C1=NCCC2=C1SC2 → C=C1CCN=CC1=S: 25 ± 1, -9 ± 1
- N=C1C=CC1Br → N=C=C/C=C/Br: 31 ± 1, 1 ± 1
- CCC1=CC(N)C1 → C=C(/C=C\N)CC: 43 ± 1, -13 ± 1
- CCC[C@]1(C)O[C@H]1CN → CCC/C(C)=[O+]\[CH-]CN: 61 ± 2, 48 ± 1